Easiest reactions found, calculated (gas phase, electronic energies; relative to separate molecules; machine-learned potential, ±0.04 eV)

C=CCCF.O=NCC1=CPS1

| product | barrier (eV) | reaction energy (eV) | kind |
|---|---|---|---|
| FC/C=C/CONCC1=CPS1 | 1.10 | -0.80 | addition |